[R]COC with silane: computed barriers for 5 substituents R (electronic energies, gas phase; reactants and products apart; closed-shell steps only; lowest routes found)

R = tert-butyl: COCC(C)(C)C.[SiH4] → CC(C)(C)C.CO[SiH3]

R,barrier / kcal/mol,reaction energy / kcal/mol
cyanomethyl,69.6 ± 0.6,-37.8 ± 0.5
methoxy,63.1 ± 0.5,-28.7 ± 0.4
tert-butyl,67.1 ± 0.7,-37.1 ± 0.6
ethyl,67.6 ± 0.5,-37.0 ± 0.4
H,67.9 ± 0.3,-42.1 ± 0.3